[R]C=CCCl with silane (addition): computed barriers for 8 substituents R (gas phase, electronic energies; relative to separate molecules; closed-shell steps only; lowest routes found; from a machine-learned potential)

R = isopropyl: CC(C)/C=C/CCl.[SiH4] → CC(C)C([SiH3])CCCl

| R | barrier (eV) | reaction energy (eV) |
|---|---|---|
| methylsulfonyl | 2.11 ± 0.03 | -1.48 ± 0.03 |
| H | 2.16 ± 0.02 | -1.38 ± 0.02 |
| trifluoromethyl | 2.18 ± 0.03 | -1.38 ± 0.03 |
| fluoromethyl | 2.24 ± 0.02 | -1.29 ± 0.02 |
| methoxymethyl | 2.29 ± 0.02 | -1.28 ± 0.02 |
| isopropyl | 2.33 ± 0.03 | -1.16 ± 0.02 |
| 2-thienyl | 2.48 ± 0.03 | -1.16 ± 0.03 |
| 2-furyl | 2.54 ± 0.03 | -1.20 ± 0.03 |